Isomers, calculated energies in kJ/mol (gas phase, no zero-point energy; best shapes found; ±3 kJ/mol)

O=P(O)(O)OCc1ccco1  0
O=P1(O)OCC2(CC=CO2)O1  22
O=P(O)(O)O/C=C1/C=CCO1  53
O=P1(O)OC/C(=C/C=C\O)O1  67
OP1(O)(O)OCc2occc21  125

CC1=NCCC1(C)O  0
CC1=C(C)N(O)CC1  159
CC/C(C)=C(/C)N=O  222

CSC(O)(O)C(C)(C)C  0
CSC(C)(O)C(C)(C)O  7
CC(C)(C)C(C)(O)SO  54

CCOC(C)(O)C(=S)C#CN  0
CCOC(C)(O)C(S)=C=C=N  32
C[C@]1(O)OCC[C@H](N)C2=C1S2  33
CCOC(C)(O)C1=C(C=N)S1  68

CC1=C2CC[C@H](P)[C@H]2CCO1  0
C=C1[C@@H]2CCO[C@@]1(C)P[C@H]2C  18
C=C[C@@H](C(=C)C(C)=O)[C@H](C)P  83
C=C1OCC[C@H]([C@H](C)P)C1=C  94
C=C1OC[C@@H]2[C@H]([C@H](C)P)[C@]12C  97

CCC(=N)N(N)PN(N)CN  0
C/C=C(/N)N(N)PN(N)CN  37
C/C=C(/N)N([NH3+])[P-]N(N)CN  203